Calculated reactions, lowest barriers found (electronic energies, gas phase; products apart; closed-shell steps only; from a machine-learned potential)

**C=C=C1CSC(=S)C1C#N**
1. C#C[C@@]12CS[C@]1(S)[C@@H]2C#N; energy change +132 ± 3 kJ/mol, activation energy 216 ± 3 kJ/mol
2. C=C1SC(=S)C(C#N)C1=C; energy change -62 ± 3 kJ/mol, activation energy 223 ± 3 kJ/mol  ([3,3] sigmatropic shift)
3. C=C=C1CS[C@@H]2S[C@]12C#N; energy change +23 ± 3 kJ/mol, activation energy 226 ± 3 kJ/mol
4. C#CC1=CC(=S)SC1.[C-]#[NH+]; energy change +131 ± 3 kJ/mol, activation energy 249 ± 3 kJ/mol
5. N#CC=C1SCC#CCS1; energy change +105 ± 3 kJ/mol, activation energy 254 ± 3 kJ/mol  ([3,3] sigmatropic shift)
6. C=C=C(CS)C(=C=S)C#N; energy change +97 ± 3 kJ/mol, activation energy 264 ± 3 kJ/mol
7. C=C=C1CSC(=S)C12C=N2; energy change +141 ± 3 kJ/mol, activation energy 285 ± 9 kJ/mol
8. C=C=C(C=S)C(C#N)C=S; energy change +94 ± 3 kJ/mol, activation energy 323 ± 3 kJ/mol
9. C=C=C=CSC(=S)C=C=N; energy change +181 ± 3 kJ/mol, activation energy 358 ± 9 kJ/mol
**O=C[C@@]12C[C@@H](C=C1S)O2**
1. O=C[C@@]12CC=C[C@]1(S)O2; energy change -94 ± 3 kJ/mol, activation energy 106 ± 3 kJ/mol  ([1,3] shift of a group)
2. O/C=C1\CC(C=C=S)O1; energy change +16 ± 3 kJ/mol, activation energy 135 ± 3 kJ/mol
3. O=CC1=C(S)[C@H]2O[C@H]2C1; energy change -114 ± 3 kJ/mol, activation energy 140 ± 9 kJ/mol  ([1,3] shift of a group)
**CCOP(C)C(C)=O**
1. CCOP1OC1(C)C; energy change -8 ± 2 kJ/mol, activation energy 260 ± 2 kJ/mol
2. C/P=C(\C)O.CC=O; energy change +133 ± 2 kJ/mol, activation energy 267 ± 2 kJ/mol  (loss of acetaldehyde)
3. C=C.CC(=O)P(C)O; energy change +60 ± 2 kJ/mol, activation energy 268 ± 2 kJ/mol  (loss of ethylene)
4. C=PC(C)=O.CCO; energy change +163 ± 2 kJ/mol, activation energy 268 ± 2 kJ/mol  (loss of ethanol)
5. C/P=C(/C)O.CC=O; energy change +125 ± 2 kJ/mol, activation energy 272 ± 2 kJ/mol  (loss of acetaldehyde)
6. C=C(O)P(C)OCC; energy change +44 ± 2 kJ/mol, activation energy 279 ± 2 kJ/mol  ([1,3] hydrogen shift)
7. CC=O.CPC(C)=O; energy change +97 ± 2 kJ/mol, activation energy 328 ± 2 kJ/mol  (loss of acetaldehyde)
**CN/C(C)=C(\C)CC#CO**
1. CN[C@@H](C)[C@]1(C)CC1=C=O; energy change -65 ± 3 kJ/mol, activation energy 183 ± 3 kJ/mol
2. CN/C(C)=C(\C)CC=C=O; energy change -127 ± 3 kJ/mol, activation energy 252 ± 3 kJ/mol
3. C#CO.C=C(C)/C(C)=N/C; energy change +70 ± 3 kJ/mol, activation energy 309 ± 3 kJ/mol
**C=COC1CC=NC1**
1. C1=CCN=C1.CC=O; energy change +11 ± 2 kJ/mol, activation energy 190 ± 2 kJ/mol  (loss of acetaldehyde)
2. C1=CN=CC1.CC=O; energy change +19 ± 2 kJ/mol, activation energy 196 ± 2 kJ/mol  (loss of acetaldehyde)
3. C1=N[C@@H]2CCO[C@H]1C2; energy change -44 ± 2 kJ/mol, activation energy 211 ± 2 kJ/mol
4. C1=CN=CC1.C=CO; energy change +58 ± 2 kJ/mol, activation energy 299 ± 2 kJ/mol
**C/C=C(/O)C1CC=C1C**
1. C=C/C(C)=C/C(O)=C\C; energy change -38 ± 2 kJ/mol, activation energy 136 ± 2 kJ/mol  (ring opening)
2. CC1=CCC1.CC=C=O; energy change +83 ± 2 kJ/mol, activation energy 197 ± 2 kJ/mol
3. CCC(=O)C1CC=C1C; energy change -46 ± 2 kJ/mol, activation energy 246 ± 2 kJ/mol  ([1,3] hydrogen shift)
4. C=C/C(O)=C/C/C=C/C; energy change -32 ± 2 kJ/mol, activation energy 285 ± 2 kJ/mol
5. CC[C@@]1(O)[C@H]2C=C[C@]21C; energy change +95 ± 2 kJ/mol, activation energy 286 ± 2 kJ/mol
**CNC1=CCCO1**
1. CNC(=O)C1CC1; energy change -50 ± 2 kJ/mol, activation energy 212 ± 2 kJ/mol  ([1,3] shift of a group)
2. C/C=C\C(=O)NC; energy change -70 ± 2 kJ/mol, activation energy 260 ± 2 kJ/mol
3. C/N=C1/CCCO1; energy change -42 ± 2 kJ/mol, activation energy 264 ± 2 kJ/mol  ([1,3] hydrogen shift)
4. CN=C=CCCO; energy change +79 ± 2 kJ/mol, activation energy 282 ± 2 kJ/mol
**COC/C(Cl)=N/N**
1. COCC#[N+][NH-].Cl; energy change +184 ± 2 kJ/mol, activation energy 185 ± 2 kJ/mol  (loss of hydrogen chloride)
2. COC=C=NN.Cl; energy change +156 ± 2 kJ/mol, activation energy 219 ± 2 kJ/mol  (loss of hydrogen chloride)
3. C=C(Cl)NN.C=O; energy change +93 ± 2 kJ/mol, activation energy 256 ± 2 kJ/mol  (loss of formaldehyde)
4. CO/C=C(\Cl)NN; energy change +70 ± 2 kJ/mol, activation energy 294 ± 2 kJ/mol  ([1,3] hydrogen shift)